Loss of hydrogen fluoride, calculated (gas phase, no zero-point energy; reactants and products apart; closed-shell steps only; machine-learned potential, ±0.6 kcal/mol)

reaction energy in kcal/mol
BNCSC(C)(F)NC>>BNCSC(=C)NC.F  17.1
CCN(S)CCF>>C=CN(S)CC.F  7.3
N#CCC=C=CC(F)F>>F.N#CCC#C/C=C\F  18.6
CC(=O)CC=C=CC(F)F>>CC(=O)CC=C=C=CF.F  29.9
C#CC(OCO)/C(F)=N/S>>C#CC1OCO/C1=N\S.F  -0.9
CC(O)(F)SS>>C=C(O)SS.F  21.4
CNC1(F)CCC1(N)N>>C/N=C1\CCC1(N)N.F  16.0
C/N=C\CO.FCS>>C/N=C\CO.C=S.F  14.2
CCC(O)(F)SC>>C/C=C(/O)SC.F  19.5
C[C@]1(O)CON[C@H](F)C1>>CC1(O)C=CNOC1.F  14.5